Loss of methane: 22 computed examples (gas phase, electronic energies; closed-shell steps only)

(barrier; kJ/mol)
- CNB(C)N(CCO)C(N)=O → C.CNB1OCCN1C(N)=O: 216 ± 3
- CN1C=CC(C)(NP)N1 → C.Cn1ccc(NP)n1: 324 ± 3
- CC(C)(C)[NH2+]CCBr → C.CC(C)=[NH+]CCBr: 333 ± 2
- CC=C=C(S)CC → C.C#CC(=S)CC: 341 ± 2
- C[C@@H](O)[C@@](C)(N)P(C)C → C.CC(O)C(=N)P(C)C: 347 ± 9
- CC1NCOS1 → C.C1=NCOS1: 363 ± 9
- CC[C@@H](C)P[C@@H](C)OC → C.CC/C=P/C(C)OC: 372 ± 9
- COC(N)(CN)C(C)(C)O → C.COC(N)(CN)C(C)=O: 385 ± 3
- CC[N+](C)(C)CSC → C.CC/[N+](C)=C/SC: 386 ± 2
- COC(=N)CC(C)O → C.COC(=N)CC=O: 386 ± 2
- C/N=C1\C(C)=C=C(C)CC1C → C.C=NC1=C=C=C(C)CC1C: 398 ± 3
- CC[N+](C)(C)CF → C.C/C=[N+](\C)CF: 417 ± 2
- C=C(C)C[N+](C)(C)CC → C.C=C(C)C/[N+](C)=C/C: 420 ± 3
- CC#CC[N+](C)(C)CC → C.CC#C/C=[N+](/C)CC: 421 ± 3
- CC[N+](C)(C)CC1CCC1 → C.C/C=[N+](\C)CC1CCC1: 422 ± 4
- CC[N+](C)(C)CC → C.C/C=[N+](\C)CC: 423 ± 3
- C=CCC[N+](C)(C)CC → C.C=CCC/[N+](C)=C/C: 423 ± 3
- COC[NH+]1CC1SC → C.C/[S+]=C\CNC=O: 423 ± 2
- CC[N+](C)(C)COc1ccccc1 → C.C/C=[N+](\C)COc1ccccc1: 424 ± 4
- CC[N+](C)(C)CC → C.C/C=[N+](/C)CC: 430 ± 3
- CCC[N+](C)(C)CC → C.CC/C=[N+](\C)CC: 430 ± 3
- CC(C)[C@@H](C)O[C@H](C)C=N → C.CC(C)=COC(C)C=N: 488 ± 3